Easiest reactions found, calculated (gas phase, electronic energies; relative to the pair in contact; ±1.1 kcal/mol)

C=[N+]([O-])[O-].COP(=O)(OC)OCC(C)=O
→ COP(=O)(OC)OCC(C)([O-])OCN=O: barrier 26.4 kcal/mol, ΔE -8.7 kcal/mol